Calculated reactions (electronic energies, gas phase; closed-shell steps only)

CO[C:2](C)(/N=N/[CH3:1])[Cl:3]>>CO/[C:2](C)=N/N=[CH2:1].[ClH:3]
broken C1–H4, C2–Cl3; formed Cl3–H4
barrier 170 ± 2 kJ/mol

C/[N:1]=N/[C:2](C)(Cl)[O:3][CH3:4]>>C[NH:1]/N=[C:2](\C)Cl.[O:3]=[CH2:4]
broken C2–O3, C4–H5; formed N1–H5
barrier 219 ± 2 kJ/mol

C/N=[N:1]/[C:2](C)(Cl)[O:3][CH3:4]>>C/N=[N:1]\[CH3:4].C[C:2](Cl)=[O:3]
broken N1–C2, O3–C4; formed N1–C4
barrier 260 ± 2 kJ/mol

COC(C)(Cl)/[N:2]=N/[CH3:1]>>COC(C)(Cl)[NH:2]N=[CH2:1]
broken C1–H3; formed N2–H3
barrier 287 ± 2 kJ/mol

* * *

COC[NH:1][C:2](C)(P(C)C)[NH2:3]>>COC/[N:1]=[C:2](/C)P(C)C.[NH3:3]
broken N1–H4, C2–N3; formed N3–H4
barrier 224 ± 3 kJ/mol

COC[NH:1][C:2](C)(P(C)C)[NH2:3]>>COC/[N:1]=[C:2](\C)P(C)C.[NH3:3]
broken N1–H4, C2–N3; formed N3–H4
barrier 226 ± 3 kJ/mol

COC[NH:1][C:2](C)(P(C)C)[NH2:3]>>COC[NH2:1].CP(C)[C:2](C)=[NH:3]
broken N1–C2, N3–H4; formed N1–H4
barrier 263 ± 3 kJ/mol

COCN[C:1](P(C)C)([CH3:2])[NH2:3]>>COCN[C:1](P(C)C)=[CH2:2].[NH3:3]
broken C1–N3, C2–H4; formed N3–H4
barrier 292 ± 3 kJ/mol

* * *

C=C1CO[C:2](C)([CH2:3][CH3:4])N=[CH:1]1>>C=C1CO[C:2](C)=N[CH2:1]1.[CH2:3]=[CH2:4]
broken C2–C3, C4–H5; formed C1–H5
barrier 241 ± 3 kJ/mol

C=C1C=N[C:1](CC)([CH3:2])[O:3]C1>>C=C(/C=N\[C:1](CC)=[CH2:2])C[OH:3]
broken C1–O3, C2–H4; formed O3–H4
barrier 271 ± 3 kJ/mol

C=C1CO[C:2](CC)([CH3:3])N=[CH:1]1>>C=C1CO[C:2](CC)=N[CH:1]1[CH3:3]
broken C2–C3; formed C1–C3
barrier 287 ± 9 kJ/mol

C=[C:1]1C=N[C:2](C)(CC)[O:3][CH2:4]1>>C=[C:1]=C/N=[C:2](\C)CC.[O:3]=[CH2:4]
broken C1–C4, C2–O3
barrier 316 ± 3 kJ/mol

C=C1[CH:1]=N[C:2](C)(CC)[O:3][CH2:4]1>>C=C([CH2:1]/N=[C:2](/C)CC)[CH:4]=[O:3]
broken C2–O3, C4–H5; formed C1–H5
barrier 352 ± 3 kJ/mol

* * *

NO[C@@H]1C[N:1]1[C@@H](CO)[SH:2]>>NOC1C[NH+:1]1C(CO)[S-:2]
broken S2–H3; formed N1–H3
barrier 130 ± 3 kJ/mol

NO[C@@H]1[CH2:1][N:2]1[C@@H:3](CO)[SH:4]>>NOC([CH2:1][SH:4])/[N:2]=[CH:3]\CO
broken C1–N2, C3–S4; formed C1–S4
barrier 291 ± 9 kJ/mol

OC[C@@H](S)N1C[C@H:3]1[O:2][NH2:1]>>OCC(S)N1C[C:3]1=[O:2].[NH3:1]
broken N1–O2, C3–H4; formed N1–H4
barrier 305 ± 3 kJ/mol

NO[C@@H]1C[N:1]1[C@H:2](S)[CH2:3]O>>NOC1C[NH:1]1.O/[CH:3]=[CH:2]\S
broken N1–C2, C3–H4; formed N1–H4
barrier 342 ± 3 kJ/mol